Calculated start, saddle point and product (gas phase, no zero-point energy; ±1.4 kcal/mol)

F[C@@]1(P)S[C@@H]2OC[C@@]21F → F/C(P)=C(\F)COC=S

14
reactant, positions in Å
F -2.00 0.27 -1.04
C -0.66 0.37 -0.75
P 0.39 0.16 -2.26
S -0.32 1.87 0.22
C -0.35 0.58 1.56
O 0.92 0.19 2.04
C 1.10 -0.71 0.91
C -0.36 -0.50 0.48
F -1.13 -1.61 0.59
H -0.21 1.23 -2.95
H -0.43 -0.82 -2.85
H -1.09 0.76 2.34
H 1.85 -0.35 0.21
H 1.31 -1.72 1.25

14
transition state, 48.4 kcal/mol above the reactant
F -1.97 0.05 -0.79
C -0.59 0.19 -0.77
P 0.11 0.29 -2.51
S -0.10 1.70 0.11
C -0.29 1.10 1.73
O 0.43 0.03 2.17
C 0.95 -0.79 1.12
C 0.00 -0.94 -0.01
F -0.52 -2.15 -0.24
H -0.78 1.31 -2.93
H -0.70 -0.76 -2.99
H -0.57 1.79 2.50
H 1.88 -0.34 0.77
H 1.16 -1.76 1.56

14
product, -8.9 kcal/mol relative to the reactant
F -1.98 -1.17 -1.62
C -0.80 -0.71 -1.14
P 0.27 0.22 -2.27
S 0.22 2.36 0.61
C 0.17 1.43 1.93
O 0.41 0.12 2.05
C 0.73 -0.62 0.86
C -0.50 -1.00 0.12
F -1.37 -1.71 0.86
H -0.72 1.15 -2.66
H 0.03 -0.63 -3.37
H -0.07 1.82 2.91
H 1.40 -0.05 0.22
H 1.23 -1.51 1.24

Changing bonds at start, saddle and product (Å; atoms numbered as listed): C2-S4 1.82, 1.82, 3.68; C5-C8 1.53, 2.70, 3.10